Calculated relative energies of isomers, kcal/mol (electronic energies, gas phase; best shapes found; ±0.6 kcal/mol)

| isomer | energy |
|---|---|
| CC1(O)CC=C(N)C1 | 0.0 |
| CC1=C[C@H](N)[C@H](C)O1 | 7.5 |
| C=C1C[C@H](N)[C@@H](C)O1 | 9.7 |
| C=CC(N)CC(C)=O | 10.9 |
| C=CC(N)CC(=C)O | 20.4 |

---

| isomer | energy |
|---|---|
| N#CC1=C([C@H]2C[C@@H]2F)C1 | 0.0 |
| N#CC1=C([C@H]2C[C@H]2F)C1 | 0.6 |
| F/C1=N/C#CC/C=C/C1 | 9.7 |
| FC1=NC2=C3CC32CC1 | 12.7 |
| FC1CC=C2CC2=C=N1 | 23.0 |

---

| isomer | energy |
|---|---|
| FCC1SS1 | 0.0 |
| FC1CSS1 | 1.2 |
| FSC1CS1 | 16.0 |
| FC1CS1=S | 19.6 |

---

| isomer | energy |
|---|---|
| Br[C@H]1C[C@H]2C[C@H]21 | 0.0 |
| CC(Br)C1C=C1 | 19.5 |
| BrCCC1C=C1 | 22.8 |